Calculated reactions (electronic energies, gas phase; closed-shell steps only; from a machine-learned potential)

From CCC1=C(SN)C(=O)OC1

| product | barrier (eV) |
|---|---|
| C/C=C1/COC(=O)C1=S.N | 2.02 ± 0.03 |
| CCC(C=O)C(=C=O)SN | 2.26 ± 0.03 |
| CCC1(N)COC(=O)C1=S | 2.66 ± 0.03 |
| CCC1=COC(=O)C1=S.N | 2.80 ± 0.03 |
| CC/C(=C/O)C(=C=O)SN | 3.34 ± 0.03 |
| CCc1coc(O)c1SN | 4.62 ± 0.03 |

---

From CCC[C@@H](N)[C@H](CC)CO

| product | barrier (eV) |
|---|---|
| C=C(CC)C(N)CCC.O | 3.12 ± 0.03 |
| CC/C=C/C(CC)CO.N | 3.28 ± 0.03 |
| CC/C=C\C(CC)CO.N | 3.52 ± 0.03 |
| C/C=C/C(N)CCC.CO | 3.79 ± 0.03 |
| CC/C=C(\N)CCC.CO | 3.82 ± 0.09 |
| CCC.CCC(C=N)CO | 4.54 ± 0.03 |

---

From Cc1ccc(C2C=CCOO2)cc1

| product | barrier (eV) |
|---|---|
| Cc1ccc(C(O)/C=C\C=O)cc1 | 1.91 ± 0.09 |

---

From CC#C/C(CC)=C(\F)C=S

| product | barrier (eV) |
|---|---|
| CC#CC(=C/C)/C(F)=C\S | 1.21 ± 0.03 |
| C=C(C#CC)/C(F)=C\SC | 2.74 ± 0.03 |
| C=C.CC=C=C=C(F)C=S | 3.04 ± 0.03 |
| CC#CC(=C=C=S)CC.F | 3.59 ± 0.03 |
| CC=C=C(CC)C(F)=C=S | 3.74 ± 0.03 |